Loss of carbon dioxide, calculated reaction energy and barrier (electronic energies, gas phase; products apart; closed-shell steps only; from a machine-learned potential, ±0.5 kcal/mol)

(reaction energy, barrier; kcal/mol)
- C[C@@H]1CC=C(Cl)[Si@]1(C)C(=O)O → C[C@@H]1CC=C(Cl)[Si@H]1C.O=C=O: -2, 69
- CC[C@@]1(C(=O)O)CC[C@H]1C → CC[C@H]1CC[C@H]1C.O=C=O: -2, 73
- O=C(O)C/C=C/[C@@H]1C[C@@H]1Br → C/C=C/[C@@H]1C[C@@H]1Br.O=C=O: -6, 75
- C#CC[C@@H]1C[C@H]1/C=C\CC(=O)O → C#CC[C@@H]1C[C@H]1/C=C\C.O=C=O: -5, 76
- C=C[C@@H]1C[C@H]1CC(=O)O → C=C[C@@H]1C[C@H]1C.O=C=O: -6, 77
- CO/C=C/[C@@H]1C[C@H]1CC(=O)O → CO/C=C/[C@@H]1C[C@H]1C.O=C=O: -4, 79